Easiest reactions found, calculated (gas phase, electronic energies; products apart; machine-learned potential, ±0.7 kcal/mol)

{"reactant": "CCC(C)C(=O)CNCF", "reactions_kcal_mol": [{"product": "C=NCC(=O)C(C)CC.F", "barrier": 47.6, "reaction_energy": 16.0, "type": "loss of hydrogen fluoride"}, {"product": "CCC(C)/C(O)=C\\NCF", "barrier": 67.9, "reaction_energy": 11.8, "type": "[1,3] hydrogen shift"}, {"product": "C=C(O)C(C)CC.N=CF", "barrier": 70.1, "reaction_energy": 21.1}, {"product": "C=CCC.O=CCNCF", "barrier": 87.2, "reaction_energy": 32.9}]}

{"reactant": "CC(C)(NN)SPN", "reactions_kcal_mol": [{"product": "CC(C)=NN.NPS", "barrier": 28.2, "reaction_energy": 10.3}, {"product": "CC(C)([S-])[NH+](N)PN", "barrier": 34.3, "reaction_energy": 26.8, "type": "[1,3] shift of a group"}, {"product": "CC(C)(S)NN.N=P", "barrier": 59.6, "reaction_energy": 44.4}]}